[R]C1=CC(=O)NC1=O with phosphaethene ([2+2] cycloaddition): computed barriers for 5 substituents R (gas phase, electronic energies; relative to separate molecules; lowest routes found; from a machine-learned potential)

R = cyano: C=P.N#CC1=CC(=O)NC1=O → N#C[C@]12PC[C@H]1C(=O)NC2=O

| R | barrier (kcal/mol) | reaction energy (kcal/mol) |
|---|---|---|
| cyano | 18.7 ± 2.1 | -33.4 ± 0.8 |
| methylthio | 20.6 ± 2.1 | -30.3 ± 0.8 |
| methoxy | 23.0 ± 2.1 | -26.9 ± 0.8 |
| fluoro | 23.3 ± 2.1 | -31.8 ± 0.7 |
| carbamoyl | 29.6 ± 2.2 | -34.9 ± 0.8 |